[1,3] hydrogen shift: 6 computed examples (electronic energies, gas phase; closed-shell steps only)

(barrier, reaction energy; kcal/mol)
CP(C)/C=C\O | CP(C)CC=O | 61.7 ± 0.4 | -4.7 ± 0.4
CC1=NSNCC1C | C=C1NSNCC1C | 74.2 ± 0.6 | 10.9 ± 0.6
CC(=C=C(C)CCO)C#CBr | C=C(/C=C(/C)C#CBr)CCO | 69.0 ± 0.8 | -12.6 ± 0.8
NC(=O)/C=C/O | NC(=O)CC=O | 58.8 ± 0.4 | -5.8 ± 0.4
C[C@@H](F)S[Si@H](C)S | CC(F)[SH+][SiH](C)[S-] | 36.5 ± 0.5 | 27.9 ± 0.5
O/C=C/[SiH3] | O=CC[SiH3] | 60.3 ± 0.3 | -6.2 ± 0.3